Isomers by computed energy, kcal/mol (gas phase, no zero-point energy; best shapes found; from a machine-learned potential)

isomer,energy
C/N=C(\CCN)C(N)=O,0.0
CNCCC(=N)C(N)=O,0.8 ± 0.6
CNC1(C(N)=O)CCN1,8.8 ± 0.6
CN[C@]12CCN1[C@@]2(N)O,46.9 ± 0.6

---

isomer,energy
CCC#CC(=S)C1=NCCC1,0.0
CC=C=C=C(S)C1=NCCC1,4.8 ± 0.8
CC/C=C1\C(=S)C12CCC=N2,15.6 ± 0.8
C=C(/N=C\C)C(=S)C#CCC,18.0 ± 0.8
C1CN=C(C2=C(C3CC3)S2)C1,21.6 ± 0.8
C=CC(N=C)C(=S)C#CCC,28.7 ± 0.8

---

isomer,energy
CC(C)NC(=C=O)C=N,0.0
CC(C)N/N=C/C=C=O,11.9 ± 0.6
CC(C)NNC=C=C=O,21.9 ± 0.6

---

isomer,energy
C=CC1(C)CNC(=O)C1,0.0
C=C1O[C@H](C)[C@]2(C)CN12,36.5 ± 0.6
C[C@H]1OC2=NC[C@]1(C)C2,79.5 ± 0.6
C[C@H]1OC2=[NH+][CH-][C@]1(C)C2,81.1 ± 0.6
C[C@H]1OC2=C[C@@]1(C)CN2,106.0 ± 2.1

---

isomer,energy
C[C@H]1S[C@@H]2C[C@H]1CN2OO,0.0
C=C[C@H]1C[C@@H](S)N(OO)C1,16.3 ± 0.7
C=CC1CC([S-])[NH+](OO)C1,34.8 ± 0.7

---

isomer,energy
C=C1OC=CC1C#N,0.0
C=C1N=C=CC=CO1,43.1 ± 0.6
C=C1N=C1/C=C\C=O,47.1 ± 0.6
C=C=NC1=CC1C=O,62.2 ± 0.6
C1=C[C@H]2C[C@@]3(N=C13)O2,75.9 ± 0.6